Lowest calculated barriers found (electronic energies, gas phase; products apart; closed-shell steps only)

reaction, barrier, reaction energy (eV)
C=NC(C)(C)COC(C)C -> C#N.CC(C)COC(C)C | 3.20 ± 0.09 | 0.13 ± 0.03
C=NC(C)(C)COC(C)C -> C=NC(C)(CO)CC(C)C | 4.90 ± 0.09 | -0.18 ± 0.03